Calculated relative energies of isomers, kcal/mol (gas phase, electronic energies; best shapes found; ±0.6 kcal/mol)

C=C(C=O)NC < CN[C]/C=C\O < CNC1=CC1O < CNC1(O)C=C1
0.0, 33.5, 42.6, 46.6

---

O=C[C@@H]1C[C@@H](Br)CS1 < Br[C@]12CS[C@H](CO1)C2 < OCC1CC(Br)=CS1 < SCC1(Br)CC=CO1 < SCC1(Br)C=CCO1 < Br[C@H]1OC[C@H]2SC[C@@H]12
0.0, 5.6, 9.7, 13.0, 13.8, 17.3

---

CCC/C(Cl)=C(\O)C1=NC1 < CCCC(Cl)C#CCN=O < CCCC(Cl)=C=C1CN1O
0.0, 37.9, 53.3

---

CCCN1CCCCC1=O < CCCCN1CC(C)C1=O < CC1CNCCCCC1=O < C[C@H]1CN2CCCC[C@]12O
0.0, 17.8, 18.9, 25.4